Calculated reactions, lowest barriers found (electronic energies, gas phase; products apart; machine-learned potential)

# CC(C[SiH3])OCC#C[SiH3]
1. C=CC.[SiH3]C#CCO[SiH3]; barrier 1.60 ± 0.03 eV, ΔE -0.10 ± 0.03 eV
2. C=C=C[SiH3].CC(=O)C[SiH3]; barrier 2.10 ± 0.03 eV, ΔE 0.06 ± 0.03 eV
3. C[C@@H]1OCC([SiH3])=C[C@H]1[SiH3]; barrier 3.40 ± 0.09 eV, ΔE -1.17 ± 0.03 eV
4. [SiH3]CC1CC=C([SiH3])CO1; barrier 3.50 ± 0.03 eV, ΔE -1.18 ± 0.03 eV
5. [SiH3]/C=C1/COC(C[SiH3])C1; barrier 3.55 ± 0.09 eV, ΔE -1.03 ± 0.03 eV
6. C=C=C([SiH3])C[SiH3].CC=O; barrier 4.02 ± 0.03 eV, ΔE 0.41 ± 0.03 eV
# CC(PO)N(C)C(C)(C)O
1. CC(C)=O.CNC(C)PO; barrier 1.84 ± 0.03 eV, ΔE 0.32 ± 0.03 eV
2. C.CC(=O)N(C)C(C)PO; barrier 3.11 ± 0.03 eV, ΔE -0.47 ± 0.03 eV
3. C=CPO.CNC(C)(C)O; barrier 3.15 ± 0.03 eV, ΔE 0.78 ± 0.03 eV
4. CCN(C)C(C)(C)O.O=P; barrier 3.26 ± 0.03 eV, ΔE 1.08 ± 0.03 eV
5. C.CN(/C=P\O)C(C)(C)O; barrier 4.14 ± 0.03 eV, ΔE 0.46 ± 0.03 eV
# CNS/C=C\CCO
1. C=CCSNC.C=O; barrier 2.05 ± 0.02 eV, ΔE 0.93 ± 0.02 eV
2. C=C/C=C\SNC.O; barrier 2.90 ± 0.02 eV, ΔE 0.36 ± 0.02 eV
3. CNSCC1CCO1; barrier 3.07 ± 0.02 eV, ΔE 0.40 ± 0.02 eV
4. C/N=[S+]/[CH-]CCCO; barrier 3.26 ± 0.02 eV, ΔE 0.80 ± 0.02 eV